Computed reactions, easiest found (gas phase, electronic energies; reactants and products apart; closed-shell steps only)

Reactant: C#N.CC(=O)OC1CN1
Product: CC(=O)OC1CN1C=N
Barrier: 54.5 ± 0.7 kcal/mol
Reaction energy: -12.0 ± 0.6 kcal/mol

---

Reactant: C#N.C1CN1
Product: N=CN1CC1
Barrier: 50.7 ± 0.4 kcal/mol
Reaction energy: -12.2 ± 0.4 kcal/mol

Reactant: C#N.C1CN1
Product: N=CC1CN1
Barrier: 92.5 ± 0.5 kcal/mol
Reaction energy: -11.8 ± 0.3 kcal/mol

---

Reactant: C#N.O=C(O)CC1CN1
Product: N=CN1CC1CC(=O)O
Barrier: 52.1 ± 0.6 kcal/mol
Reaction energy: -9.0 ± 0.6 kcal/mol

Reactant: C#N.O=C(O)CC1CN1
Product: N=C[C@H](C(=O)O)[C@H]1CN1
Barrier: 89.2 ± 0.7 kcal/mol
Reaction energy: -6.8 ± 0.6 kcal/mol

---

Reactant: C#N.CN(C)C1CN1
Product: CN(C)C1CN1C=N
Barrier: 56.4 ± 0.6 kcal/mol
Reaction energy: -10.7 ± 0.6 kcal/mol

Reactant: C#N.CN(C)C1CN1
Product: CN(C)/C=N\C1CN1
Barrier: 76.8 ± 0.7 kcal/mol
Reaction energy: -10.1 ± 0.6 kcal/mol

---

Reactant: C#N.C=CCC1CN1
Product: N=CC/C=C\C1CN1
Barrier: 35.8 ± 0.6 kcal/mol
Reaction energy: -9.4 ± 0.6 kcal/mol

Reactant: C#N.C=CCC1CN1
Product: N=CC/C=C/C1CN1
Barrier: 35.9 ± 0.6 kcal/mol
Reaction energy: -8.9 ± 0.6 kcal/mol

Reactant: C#N.C=CCC1CN1
Product: C=NC/C=C/C1CN1
Barrier: 43.7 ± 0.6 kcal/mol
Reaction energy: -1.9 ± 0.6 kcal/mol

Reactant: C#N.C=CCC1CN1
Product: C=NC/C=C\C1CN1
Barrier: 43.9 ± 0.6 kcal/mol
Reaction energy: 0.0 ± 0.6 kcal/mol

Reactant: C#N.C=CCC1CN1
Product: C=CCC1CN1C=N
Barrier: 51.1 ± 0.6 kcal/mol
Reaction energy: -12.0 ± 0.6 kcal/mol

---

Reactant: C1CN1.F
Product: NCCF
Barrier: 45.6 ± 0.3 kcal/mol
Reaction energy: -25.3 ± 0.3 kcal/mol

Reactant: C1CN1.F
Product: CNCF
Barrier: 62.1 ± 0.3 kcal/mol
Reaction energy: -25.1 ± 0.3 kcal/mol

Reactant: C1CN1.F
Product: C=N.CF
Barrier: 78.1 ± 0.3 kcal/mol
Reaction energy: -0.4 ± 0.3 kcal/mol